Addition, calculated reaction energy and barrier (electronic energies, gas phase; relative to separate molecules; ±0.7 kcal/mol)

reaction energy, barrier in kcal/mol
C/N=C\C#N.c1cc[nH]c1 | C=N[C@@H](C#N)[C@H]1C=CNC1 | 0 | 40
C=C1CCC1=O.N[SiH2]NC=O | N[SiH2]N(C=O)CC1=C(O)CC1 | -9 | 39
C=NCC1CC1.c1ccncc1 | C1=CC(C/N=C/C2CC2)CC=N1 | +3 | 48
C/N=C\[N+](=O)[O-].[SiH4] | C/N=C\N(O)O[SiH3] | -34 | 37
C=CC(=C)OC.C=NCBr | C=C(OC)C(C)C/N=C\Br | -27 | 30
C#[N+][O-].C/N=C/CO | C/N=C/CO/C=N\O | -24 | 30